Calculated reaction energies (gas phase, electronic energies; reactants and products apart; closed-shell steps only; ±0.6 kcal/mol)

**C=C=C(C)C(=O)OCC**

| product | reaction energy (kcal/mol) | kind |
|---|---|---|
| C=C1OC(OCC)=C1C | 28 | ring closure (ring of 4) |
| C=C.C=C=C(C)C(=O)O | 18 | loss of ethylene |
| C#C/C(C)=C(\O)OCC | 23 | [1,5] hydrogen shift |
| C#CC(C)=C=O.CCO | 44 | loss of ethanol |

---

**C[C@H](OC(=S)Br)[C@@H]1CO1**

| product | reaction energy (kcal/mol) | kind |
|---|---|---|
| C/C=C1\CO1.O=C(S)Br | 16 |  |
| C/C=C\OCSC(=O)Br | -18 |  |
| C[C@@H]1O[C@]2(Br)O[C@H]1CS2 | -26 |  |
| CC(=O)C(C)OC(=S)Br | -27 |  |

---

**C=C1CC(N)(O)C1(C)C**

| product | reaction energy (kcal/mol) | kind |
|---|---|---|
| C=C(C)C(C)(C)C(N)=O | -30 |  |
| C=C1CC(=O)C1(C)C.N | 8 | loss of ammonia |
| CC(C)=C(C)CC(=N)O | -19 |  |
| C=C(C)C(C)(C)C(=N)O | -17 |  |
| C=C1C=C(N)C1(C)C.O | 13 | loss of water |
| C=C(CC(=N)O)C(C)C | -17 |  |

---

**N#CC1(ON)C=NCC1**

| product | reaction energy (kcal/mol) | kind |
|---|---|---|
| N=C=C1C=NCC1.N=O | 45 |  |
| C#N.NOC1=CN=CC1 | 23 | loss of hydrogen cyanide |
| N#C[C@]12CCN[C@H]1NO2 | 6 |  |
| N=C1NOC12C=NCC2 | 12 |  |

---

**C=C1[C@H]2N1CO[C@]2(O)C#N**

| product | reaction energy (kcal/mol) | kind |
|---|---|---|
| C=C1C(C(=O)C#N)N1CO | 7 |  |
| C=C1CN1COC(=O)C#N | -1 |  |

---

**C=c1nnc(=C=O)o1**

| product | reaction energy (kcal/mol) | kind |
|---|---|---|
| C=C=NN=C=O.[C-]#[O+] | -6 | loss of carbon monoxide |
| O=C=C=N/N=C1/CO1 | 48 | [1,5] shift of a group |
| O=C1C[C@]23N=N[C@]12O3 | 71 |  |

---

**CNC(C)/C(=C/Br)OC**

| product | reaction energy (kcal/mol) | kind |
|---|---|---|
| C/C=C(\CBr)OC.C=N | 12 |  |
| CO[C@]1(CBr)[C@@H](C)N1C | 5 |  |
| CN[C@H](C)C(=O)[C@@H](C)Br | -27 | [1,3] shift of a group |
| C=CNC.CO/C=C\Br | 21 |  |
| CNC(C)=C=CBr.CO | 23 | loss of methanol |

---

**CC(=N)CC#N.Cc1nnc[nH]1**

| product | reaction energy (kcal/mol) | kind |
|---|---|---|
| C/C(=C\C#N)NC1(C)NC=NN1 | 4 | addition |
| C=C1NC=NN1C(C)(N)CC#N | 5 | addition |
| CC(=N)CC(=N)n1cnnc1C | -5 | addition |